[3,3] sigmatropic shift, calculated barrier and reaction energy (electronic energies, gas phase; closed-shell steps only)

barrier, reaction energy in kcal/mol
- C=C1OCCC(C=N)C1=S → S=C=C1CN/C=C\CCO1: 58 ± 1, 25 ± 1
- C=C1C/C(=C(\F)Cl)SC1=S → FC1(Cl)CC(=C=S)CC1=S: 67 ± 2, 10 ± 1
- C=CNC1COCOC1=O → N=CCOC1=CCOCO1: 56 ± 1, 24 ± 1
- C=CC(=S)C(C=O)SC → CS/C=C/OCC=C=S: 50 ± 1, 21 ± 1
- C=CCC(S)C(=C)O → C=CCC/C(O)=C/S: 48 ± 1, -4 ± 1
- C=C=C(CC(=O)C=N)[SiH2]F → C=C(C=N)OCC#C[SiH2]F: 47 ± 1, 16 ± 1